Isomers, calculated energies in kcal/mol (gas phase, no zero-point energy; best shapes found; ±0.7 kcal/mol)

| isomer | energy |
|---|---|
| CCCP1CNCC1Br | 0.0 |
| BrCP1CCCCNC1 | 3.5 |
| C=NCP(CBr)CCC | 14.6 |

---

| isomer | energy |
|---|---|
| C[C@H]1NCC[C@]1(C)CC=N | 0.0 |
| C/C=N/CCC(C)CC=N | 9.0 |
| C=NC(C)C(C)(C)CC=N | 11.7 |
| C/C=N\CCC(C)CC=N | 13.5 |